Calculated reactions, lowest barriers found (gas phase, electronic energies; reactants and products apart; closed-shell steps only; machine-learned potential)

product, barrier, reaction energy (kcal/mol)

Start: N/[N+]([O-])=N/CN=O
NN([O-])/N=C\[NH+]=O	41.6 ± 0.6	-7.8 ± 0.5
NN([O-])/N=C/[NH+]=O	52.0 ± 0.7	-7.8 ± 0.5  ([1,2] hydrogen shift)
N/[N+]([O-])=N/C=N/O	62.0 ± 0.5	-16.3 ± 0.5  ([1,3] hydrogen shift)
NN([O-])/[NH+]=C/N=O	65.6 ± 0.6	19.2 ± 0.5  ([1,2] hydrogen shift)
NN([O-])/[NH+]=C\N=O	72.7 ± 0.5	22.4 ± 0.5  ([1,2] hydrogen shift)
Start: CCOC(N)C1CC1
CCO.N=CC1CC1	59.5 ± 0.6	15.7 ± 0.6  (loss of ethanol)
CCO.NC=C1CC1	66.5 ± 0.6	29.5 ± 0.6  (loss of ethanol)
C=C(C)C(N)OCC	75.0 ± 2.1	-7.7 ± 0.6
C=CCC(N)OCC	75.2 ± 2.1	-5.8 ± 0.6
CCO/C=C/CCN	78.5 ± 2.1	-2.0 ± 0.6
CCOC([NH3+])[C-]1CC1	80.0 ± 0.6	77.0 ± 0.6  ([1,3] hydrogen shift)
Start: C=CCC(N)N.NOC(=O)SN
NOC(O)(C/C=C/C(N)N)SN	44.2 ± 0.8	2.7 ± 0.8  (addition)
Start: C=C(N)CC(C)=O
CC1(O)CC(=N)C1	51.7 ± 0.5	15.7 ± 0.5
C=C(O)CC(C)=N	53.4 ± 0.5	6.4 ± 0.5
C=C(C)O.C=C=N	58.3 ± 0.5	41.0 ± 0.5
C=C1CC(C)(O)N1	59.7 ± 0.5	16.2 ± 0.5
CC(=N)CC(C)=O	66.2 ± 0.5	-2.7 ± 0.5  ([1,3] hydrogen shift)
C=C(N)CC(=C)O	69.4 ± 0.5	11.0 ± 0.5  ([1,3] hydrogen shift)
CC(=O)/C=C(\C)N	70.4 ± 0.5	-5.0 ± 0.5
C#CN.C=C(C)O	80.3 ± 0.5	55.1 ± 0.5
Start: CC(N)C#CC(=O)Cl
CC1[C-]=C(C(=O)Cl)[NH2+]1	55.2 ± 0.6	45.2 ± 0.6  (ring closure (ring of 4))
CC(N)=C=C=C(O)Cl	65.3 ± 0.6	18.7 ± 0.6  ([1,5] hydrogen shift)
CC1NC1=C=C(O)Cl	65.7 ± 0.6	36.1 ± 0.6
NC1CC1=C=C(O)Cl	80.6 ± 0.6	36.1 ± 0.6
CC(N)C(=O)C#CCl	81.6 ± 0.6	11.4 ± 0.6  ([1,3] shift of a group)
[NH2+]=CCC=C=C([O-])Cl	81.9 ± 0.6	32.0 ± 0.6
Start: CO[C@@H](C)[C@@]1(Cl)O[C@H]1Cl
COC(C)C(Cl)(Cl)C=O	37.4 ± 0.7	-14.7 ± 0.6
COC(C)C(=O)C(Cl)Cl	41.4 ± 0.6	-16.1 ± 0.6
CO/C(C)=C1/OC1Cl.Cl	60.1 ± 0.6	26.9 ± 0.6  (loss of hydrogen chloride)
C=C[C@@]1(Cl)O[C@H]1Cl.CO	74.2 ± 0.6	20.1 ± 0.7  (loss of methanol)